Computed reactions and barriers (gas phase, no zero-point energy; reactants and products apart; machine-learned potential, ±2 kJ/mol)

C[C:1](OCS)=[O:2].O[NH2:3] → C[C:1](OCS)([OH:2])[NH:3]O (addition): broken N3-H4; formed C1-N3, O2-H4; activation energy 142 kJ/mol, ΔE 0 kJ/mol

C[C:2](=O)[O:1]CS.N[OH:3] → C[C:2](=O)[O:3]N.SC[OH:1] (exchange): broken O1-C2, O3-H4; formed O1-H4, C2-O3; activation energy 164 kJ/mol, ΔE 2 kJ/mol